Lowest calculated barriers found (gas phase, no zero-point energy; reactants and products apart; closed-shell steps only)

From C/C(=N\S)C(N)[SiH2]C(C)C
→ C/C(=[NH+]\[S-])C(N)[SiH2]C(C)C: reaction energy 0.10 ± 0.03 eV; Ea = 2.23 ± 0.03 eV
→ C/C(=N\S)C([NH3+])[SiH-]C(C)C: reaction energy 1.91 ± 0.03 eV; Ea = 2.31 ± 0.03 eV
→ CC(C)[Si@H]1[C@H](N)[C@@H](C)N1S: reaction energy -0.45 ± 0.03 eV; Ea = 2.80 ± 0.03 eV
→ C/C(C[SiH](N)C(C)C)=N\S: reaction energy -1.41 ± 0.03 eV; Ea = 3.10 ± 0.03 eV


From CC1=CCC1(C)[SiH3]
→ C=C/C(C)=C(/C)[SiH3]: reaction energy -0.30 ± 0.02 eV; Ea = 1.36 ± 0.02 eV
→ C[C@]12CC[C@@]1(C)[SiH2]2: reaction energy 0.42 ± 0.02 eV; Ea = 2.37 ± 0.02 eV
→ C=C=CCC(C)[SiH3]: reaction energy 0.42 ± 0.02 eV; Ea = 3.20 ± 0.09 eV
→ CC1=CC=C1C.[SiH4]: reaction energy 2.71 ± 0.02 eV; Ea = 3.50 ± 0.02 eV


From C=C/C(Cl)=N\[SiH2]C#CC
→ CC#C/[SiH]=N\C(Cl)=C/C: reaction energy 0.68 ± 0.03 eV; Ea = 1.49 ± 0.03 eV
→ CC1=C2[SiH2]N2C(Cl)=CC1: reaction energy 0.37 ± 0.03 eV; Ea = 1.54 ± 0.03 eV
→ CC1=C=[SiH]N=C(Cl)CC1: reaction energy 0.96 ± 0.03 eV; Ea = 2.71 ± 0.03 eV
→ CC#C[SiH]1CC=C(Cl)N1: reaction energy -0.92 ± 0.03 eV; Ea = 2.91 ± 0.03 eV


From CNC1=C(O)ON(Cl)C1
→ CNC1(C(=O)O)CN1Cl: reaction energy -1.62 ± 0.03 eV; Ea = 0.95 ± 0.09 eV
→ CNc1cnoc1O.Cl: reaction energy -1.59 ± 0.03 eV; Ea = 1.31 ± 0.03 eV


From C=NOCNC.S=C1CCP1
→ CNCON(C)SC1=PCC1: reaction energy -0.14 ± 0.03 eV; Ea = 1.21 ± 0.03 eV


From B1C=CNC1.SN1COC1
→ B1CNC(SN2COC2)C1: reaction energy -0.37 ± 0.03 eV; Ea = 1.39 ± 0.03 eV
→ SN1C[O+]2[BH-]3CNC(C3)C12: reaction energy -0.59 ± 0.03 eV; Ea = 3.32 ± 0.03 eV


From C[C@]12C[C@H]1CN[C@@H]2N
→ C[C@@]12C=NC[C@@H]1C2.N: reaction energy 0.41 ± 0.02 eV; Ea = 2.53 ± 0.02 eV
→ C[C@]1(C=N)C[C@H]1CN: reaction energy 0.42 ± 0.02 eV; Ea = 3.22 ± 0.03 eV
→ C[C@@H]1C[C@H]1C/N=C/N: reaction energy 0.20 ± 0.02 eV; Ea = 3.68 ± 0.02 eV
→ C[C@]12CCCN1[C@@H]2N: reaction energy 0.08 ± 0.02 eV; Ea = 4.10 ± 0.02 eV


From CC(C)(P)/C(S)=C/Cl
→ CC(C)=C(S)C(P)Cl: reaction energy -0.03 ± 0.02 eV; Ea = 2.13 ± 0.02 eV
→ CC1(C)PC1(S)CCl: reaction energy -0.14 ± 0.02 eV; Ea = 2.33 ± 0.03 eV
→ CC(C)(P)C(=S)CCl: reaction energy -0.01 ± 0.02 eV; Ea = 2.38 ± 0.02 eV
→ CC(C)(P)C=C=S.Cl: reaction energy 0.75 ± 0.02 eV; Ea = 3.16 ± 0.02 eV